Lowest calculated barriers found (electronic energies, gas phase; relative to separate molecules; products apart, ions in contact; closed-shell steps only; machine-learned potential)

product, barrier, reaction energy (kcal/mol)

CC1(O)CC=C=CO1
C#CC=C.CC(=O)O	32.0 ± 0.3	-17.5 ± 0.3
C#CC=O.C=C(C)O	34.5 ± 0.4	8.2 ± 0.3
CC(=O)CC=C=CO	38.2 ± 0.3	-20.4 ± 0.3

SC1=CCC=C(S)C1
S=C1CCC=C(S)C1	58.4 ± 0.6	-0.8 ± 0.6
S=C1C[C@H](S)[C@@H]2C[C@H]12	66.2 ± 0.6	8.1 ± 0.6
S=C1C=CC=C(S)C1.[H][H]	73.0 ± 0.6	25.6 ± 0.6
C/C(S)=C\CC=C=S	80.6 ± 0.6	25.1 ± 0.6

C[C@H]1COB(S)[C@@H]1C
C=CC(C)COBS	55.6 ± 0.6	26.6 ± 0.6
CC1C=[O+][BH-](S)C1C	72.6 ± 0.6	40.9 ± 0.6
C=C(C)C(C)B(O)S	79.6 ± 0.6	4.7 ± 0.6

CC[C@]1(C)CC[C@@H](O)C1
CCC1(C)C=CCC1.O	71.4 ± 0.4	11.3 ± 0.4
CCC(C)(CC)CC=O	86.1 ± 0.4	7.1 ± 0.4
CC[C@]1(C)CCC[C@H]1O	97.5 ± 0.4	1.3 ± 0.4

COCSCC=C1C=CC(=[NH2+])C=C1
COC/[S+]=C/Cc1ccc(N)cc1	33.3 ± 0.9	12.9 ± 0.9
C=O.CSCC=C1C=CC(=[NH2+])C=C1	84.9 ± 1.0	7.1 ± 0.9

CC1=C=NNC1.Clc1ccco1
C[C@]12CNN=C1[C@@H]1C=C[C@@]2(Cl)O1	4.3 ± 2.2	-63.3 ± 0.8
C[C@]1(C#N)CN[C@H]2OC(Cl)=C[C@H]21	14.9 ± 0.9	-106.5 ± 0.8

F/C(S)=C1/CN1.NNC(S)(Cl)Br
F/C(S)=C1/C[NH2+]1.NNC(=S)Br.[Cl-]	3.6 ± 0.8	-15.5 ± 0.8

CC[C@H]1C[C@@H](C)/C1=C/S
CC[C@H]1C[C@@H](C)[C@H]1C=S	57.9 ± 0.6	-0.6 ± 0.6
C/C=C/CC(C)/C=C/S	78.0 ± 2.1	-2.8 ± 0.6
C=C/C(=C/S)C(C)CC	97.7 ± 0.7	-3.8 ± 0.6

COC(O)(C#N)C=O
CO.N#CC(=O)C=O	51.0 ± 0.6	19.2 ± 0.6
C=O.N#C/C(O)=C/O	59.5 ± 0.6	16.0 ± 0.6
COC(O)=C=NC=O	65.6 ± 0.6	31.1 ± 0.6
C=O.N=C=C(O)C=O	65.8 ± 0.6	32.6 ± 0.6
COC1(O)C=N1.[C-]#[O+]	70.8 ± 0.6	34.0 ± 0.6

C=CC(C)(C)C1CC1
C=CCCC=C(C)C	65.1 ± 0.4	-7.8 ± 0.3
C1=CC1.CC=C(C)C	69.4 ± 0.4	48.3 ± 0.3
C=CC(C)(C)/C=C/C	70.5 ± 2.0	-7.7 ± 0.3
C=CCC(C)(C)C=C	71.1 ± 2.0	-5.8 ± 0.3
C=CC(C)(C)C(=C)C	72.9 ± 2.0	-7.7 ± 0.3
CC1(C)CC[C@H]2C[C@H]21	102.4 ± 0.3	-20.2 ± 0.3

C=C[C@H](C#CO)[C@H](C)N
C[C@H](N)[C@H]1C(=C=O)[C@H]1C	38.1 ± 0.6	-18.0 ± 0.6
C=CC=C=CO.CC=N	45.2 ± 0.7	7.8 ± 0.7
C[C@H](N)[C@H]1C2=C(O)C[C@@H]21	58.6 ± 2.1	23.6 ± 0.6
C[C@H](N)[C@@H]1C=CC(O)=C1	67.9 ± 0.6	-44.5 ± 0.6

CCC(C)(Cl)C#CCl
C=C(C#CCl)CC.Cl	49.2 ± 0.6	16.1 ± 0.6
CCC(C)=C=C(Cl)Cl	50.1 ± 0.6	-4.1 ± 0.6
C/C=C(/C)C#CCl.Cl	50.1 ± 0.6	13.1 ± 0.6
C/C=C(\C)C#CCl.Cl	51.1 ± 0.6	14.7 ± 0.6
C=C.CC(Cl)=C=CCl	58.0 ± 0.6	22.4 ± 0.6
C[C@@H](C#CCl)[C@H](C)Cl	69.0 ± 0.6	-1.6 ± 0.6
C[C@]12CC[C@@H](Cl)[C-]1[Cl+]2	69.9 ± 2.1	30.6 ± 0.6